Loss of isocyanic acid, calculated (electronic energies, gas phase; products apart; closed-shell steps only; machine-learned potential, ±2 kJ/mol)

reaction energy in kJ/mol
NC(=O)PCC1CC1 | N=C=O.PCC1CC1 | +67
NPCC(N)=O | CPN.N=C=O | +77
NC(=O)CPc1ccco1 | CPc1ccco1.N=C=O | +65
CCNC(N)(Cl)OC#N | CCNC(=N)Cl.N=C=O | -71
C#CCPC(N)=O | C=C1CP1.N=C=O | +40
NC(=O)CP | CP.N=C=O | +64